Calculated relative energies of isomers, kcal/mol (electronic energies, gas phase; best shapes found; from a machine-learned potential)

C=C(/C=C(\N)C(C)=N)OBC  0.0
CBO/C(C)=C/C(=N)C(C)=N  5.2 ± 0.8
C=C(CC(=N)C(C)=N)OBC  8.3 ± 0.8
C=C([NH-])C(=[NH2+])/C=C(/C)OBC  43.2 ± 2.1

C/C=C/O/N=C(\C)CC  0.0
C/C=C/ON/C(C)=C/C  14.3 ± 0.6
C=C(CC)N1OC1CC  14.8 ± 0.6
C=C(CC)N1OCC1C  19.5 ± 0.6

C[C@@H]1OCC[C@@H]1CF  0.0
C=C[C@H](CF)[C@H](C)O  9.3 ± 0.6
C[C@@H]1O[C@@H](C)C1CF  14.3 ± 0.6

COC(O)OC=S  0.0
COOCSC=O  57.8 ± 0.5
COOCOC=S  66.3 ± 0.5

C/C(=C(\N)C=O)C(C)C  0.0
C[C@H]1C[C@]1(C)/C(N)=C\O  23.6 ± 0.6
C/C(=C1\NC1O)C(C)C  33.9 ± 0.6
CC(C)[C@]1(C)C(=N)[C@H]1O  34.4 ± 0.6
CC(C)C1(C)N/C1=C\O  35.2 ± 0.6

CC1=NC[Si@H](C)[C@@H]2C=C1C2  0.0
C/N=C(\C)C1=C[C@H]2[C@@H]1[Si@@H]2C  9.8 ± 0.7
C=N/C(C)=C1/C[C@H]2[C@@H]1[Si@@H]2C  11.0 ± 0.7
C/N=C(/C)[C@@]12C[C@H]3[C@H]1[Si@@]32C  19.4 ± 0.7